Computed reactions, easiest found (gas phase, no zero-point energy; products apart; closed-shell steps only)

From CCC(C)(F)CN
  CC/C(C)=C/N.F   activation energy 57.8 ± 0.5 kcal/mol; reaction energy 13.3 ± 0.5 kcal/mol  (loss of hydrogen fluoride)
  C=C(CC)CN.F   activation energy 58.0 ± 0.5 kcal/mol; reaction energy 18.6 ± 0.5 kcal/mol  (loss of hydrogen fluoride)
  C/C=C(/C)CN.F   activation energy 58.5 ± 0.5 kcal/mol; reaction energy 17.9 ± 0.5 kcal/mol  (loss of hydrogen fluoride)
  CCC(C)(F)C=N.[H][H]   activation energy 107.2 ± 0.5 kcal/mol; reaction energy 31.1 ± 0.5 kcal/mol  (loss of hydrogen)
  C=C(C)CN.CF   activation energy 109.6 ± 0.5 kcal/mol; reaction energy 31.4 ± 0.5 kcal/mol  (loss of fluoromethane)
  C=N.CCC(C)F   activation energy 109.8 ± 0.5 kcal/mol; reaction energy 24.8 ± 0.5 kcal/mol
  CCC(N)(F)CC   activation energy 121.8 ± 0.5 kcal/mol; reaction energy -7.8 ± 0.5 kcal/mol

From CC1=NC(C#CF)=C(C)CC1
  CC1=CCC(C)C(C#CF)=N1   activation energy 46.9 ± 0.8 kcal/mol; reaction energy 3.5 ± 0.8 kcal/mol  ([1,5] hydrogen shift)
  C=C(C)/N=C(/C#CF)C(=C)C   activation energy 54.7 ± 0.8 kcal/mol; reaction energy 28.2 ± 0.8 kcal/mol  (ring opening)
  C=C1CCC(C)C(C#CF)=N1   activation energy 65.1 ± 0.8 kcal/mol; reaction energy 5.0 ± 0.8 kcal/mol  ([1,5] hydrogen shift)
  CC1=N[C@@]2(C#CF)C[C@H]2CC1   activation energy 72.0 ± 2.2 kcal/mol; reaction energy 13.9 ± 0.8 kcal/mol
  CC1=NC(=C=CF)[C@@]2(C)C[C@@H]12   activation energy 82.8 ± 0.8 kcal/mol; reaction energy -5.9 ± 0.8 kcal/mol

From C=C=C1COCOC1S
  CC#CCOCOC=S   activation energy 37.0 ± 0.6 kcal/mol; reaction energy 4.9 ± 0.7 kcal/mol
  C=C=C(C=S)COCO   activation energy 40.4 ± 0.6 kcal/mol; reaction energy 3.8 ± 0.6 kcal/mol
  C=C/C(=C\S)COC=O   activation energy 53.2 ± 0.6 kcal/mol; reaction energy -31.6 ± 0.7 kcal/mol

From C[C@@H]1SN[C@@]2(C)CCC[C@]12C
  C/C1=C\CC[C@H](C)NS[C@H]1C   activation energy 76.9 ± 2.2 kcal/mol; reaction energy 12.3 ± 0.8 kcal/mol
  C.C[C@@H]1SN=C2CCC[C@@]21C   activation energy 79.8 ± 2.1 kcal/mol; reaction energy -0.8 ± 0.8 kcal/mol  (loss of methane)

From CO/C=C(/C)CF
  CC(C)(C=O)CF   activation energy 76.4 ± 0.5 kcal/mol; reaction energy -19.9 ± 0.5 kcal/mol  ([1,3] shift of a group)
  C=C=COC.CF   activation energy 120.1 ± 0.5 kcal/mol; reaction energy 40.7 ± 0.5 kcal/mol  (loss of fluoromethane)

From COC(C)(C)SBN
  C=C(C)OC.NBS   activation energy 49.9 ± 0.6 kcal/mol; reaction energy 17.4 ± 0.6 kcal/mol
  CC1(C)OCB(N)S1.[H][H]   activation energy 63.4 ± 0.6 kcal/mol; reaction energy 7.2 ± 0.6 kcal/mol  (loss of hydrogen)
  C=O.CC(C)SBN   activation energy 85.1 ± 2.1 kcal/mol; reaction energy 12.3 ± 0.6 kcal/mol  (loss of formaldehyde)

From NC1=NCC1CO
  C=N/C(N)=C/CO   activation energy 35.6 ± 0.5 kcal/mol; reaction energy 3.5 ± 0.5 kcal/mol  (ring opening)
  C=N/C(N)=C\CO   activation energy 39.2 ± 0.5 kcal/mol; reaction energy 5.5 ± 0.5 kcal/mol  (ring opening)
  C=O.NC1=CCN1   activation energy 39.9 ± 0.5 kcal/mol; reaction energy 35.1 ± 0.5 kcal/mol  (loss of formaldehyde)
  N=C1NCC1CO   activation energy 60.5 ± 0.5 kcal/mol; reaction energy -0.6 ± 0.5 kcal/mol  ([1,3] hydrogen shift)
  C=C1CN=C1N.O   activation energy 72.0 ± 0.5 kcal/mol; reaction energy 13.4 ± 0.5 kcal/mol  (loss of water)
  C=CC/N=C(/N)O   activation energy 80.3 ± 0.5 kcal/mol; reaction energy -12.6 ± 0.5 kcal/mol
  NC1=C(CO)CN1   activation energy 89.5 ± 0.5 kcal/mol; reaction energy 14.2 ± 0.5 kcal/mol
  N=C=NCCCO   activation energy 91.6 ± 0.5 kcal/mol; reaction energy -4.3 ± 0.5 kcal/mol

From C=C(Br)C1=C(C)CN1
  C=C(C)C(=N)C(=C)Br   activation energy 31.4 ± 0.6 kcal/mol; reaction energy -15.1 ± 0.6 kcal/mol  (ring opening)
  C=C1CN/C1=C(/C)Br   activation energy 42.4 ± 0.6 kcal/mol; reaction energy -3.1 ± 0.6 kcal/mol  ([1,5] hydrogen shift)
  CC12CNC1=C(Br)C2   activation energy 57.5 ± 0.6 kcal/mol; reaction energy 32.6 ± 0.6 kcal/mol  (ring closure (ring of 4))
  CC1=CN/C1=C(\C)Br   activation energy 75.4 ± 0.6 kcal/mol; reaction energy 0.4 ± 0.6 kcal/mol  ([1,5] hydrogen shift)

From C=NCCN=N
  C=NCNN=C   activation energy 32.3 ± 0.4 kcal/mol; reaction energy 0.4 ± 0.4 kcal/mol  ([3,3] sigmatropic shift)

From CC1=C(CN)CC=CC1C
  C[C@@H]1[C@@H]2C=C[C@H](CN)[C@]12C   activation energy 65.4 ± 0.7 kcal/mol; reaction energy 13.2 ± 0.7 kcal/mol
  CC1=C2CN[C@@H](C2)C[C@@H]1C   activation energy 87.5 ± 0.8 kcal/mol; reaction energy 21.9 ± 0.7 kcal/mol

From N/C(=C1\CS1)C(O)([SiH3])Br
  N/C(=C1\CS1)C(O)[SiH2]Br   activation energy 24.3 ± 0.6 kcal/mol; reaction energy -29.9 ± 0.6 kcal/mol
  Br.N/C(C(=O)[SiH3])=C1\CS1   activation energy 24.8 ± 0.6 kcal/mol; reaction energy 9.8 ± 0.6 kcal/mol  (loss of hydrogen bromide)
  C=C1S[C@@]1(N)[C@](O)([SiH3])Br   activation energy 25.6 ± 2.1 kcal/mol; reaction energy -3.0 ± 0.6 kcal/mol  ([1,3] shift of a group)

From [O-]c1cccc(C2CO2)c1
  Oc1[c-]c(C2CO2)ccc1   activation energy 54.8 ± 0.4 kcal/mol; reaction energy 34.6 ± 0.4 kcal/mol  ([1,3] hydrogen shift)
  Oc1[c-]ccc(C2CO2)c1   activation energy 59.1 ± 0.4 kcal/mol; reaction energy 38.4 ± 0.4 kcal/mol  ([1,3] hydrogen shift)
  Oc1cccc(C2[CH-]O2)c1   activation energy 87.4 ± 0.5 kcal/mol; reaction energy 48.0 ± 0.4 kcal/mol  (hydrogen shift)
  O=CCOc1c[c-]ccc1   activation energy 105.3 ± 0.4 kcal/mol; reaction energy 40.3 ± 0.4 kcal/mol
  Oc1cccc([C-]2CO2)c1   activation energy 123.0 ± 0.4 kcal/mol; reaction energy 41.4 ± 0.4 kcal/mol  ([1,5] hydrogen shift)